Isomers, calculated energies in kJ/mol (gas phase, no zero-point energy; best shapes found; ±2 kJ/mol)

CC[C@@H](O)C[C@@H](C)Cl < C[C@@H](O)CC[C@@H](C)Cl < C[C@@H](CO)C[C@@H](C)Cl < CC(CO)CCCCl < C[C@@H](CO)[C@@H](C)CCl
0, 1, 9, 25, 26

C/C=C(\C)OCC(C)(C)C < C/C=C(\C)OC(C)(C)CC < C=CC(C)OCC(C)(C)C
0, 12, 23

C[C@@H]1O[C@H](N)C[C@H]1O < C[C@H](O)[C@H](O)CC=N < C[C@@H](N)O[C@@H](C)C=O < CCOC(N)CC=O < C=C[C@H](O)C[C@@H](N)O
0, 26, 41, 48, 50

CCC(C)(C=O)SC < CSC1(C)CCOC1 < C=CC(C)(CO)SC
0, 14, 45

C=C(C)/C=C/BSC#CO < C=C(C)C1=CSC(=C=[OH+])[BH2-]1 < B/C(=C\SC#CO)C(=C)C < C=C(C)C1[BH-]2C1[S+]2C#CO < C=C(C)[C@@H]1B[C@@H]1[S+]=C=C[O-]
0, 119, 140, 187, 241

CC1(C)OCN=C1N < CC1(C)OCNC1=N < C=NC(C)(N)C(C)=O < C=C(C)/C(N)=N\CO < CC(C)OCN=C=N
0, 23, 59, 74, 94